Computed reactions, easiest found (gas phase, no zero-point energy; products apart; closed-shell steps only; from a machine-learned potential)

reaction, barrier, reaction energy (kJ/mol)
C=CC(OC(=O)CP(C)C)P(C)C -> C/C=C\OC(=O)CP(C)C.C=PC | 182 ± 4 | 115 ± 4
C=CC(OC(=O)CP(C)C)P(C)C -> CP(C)CC1(O)CC=C(P(C)C)O1 | 298 ± 4 | 3 ± 4
C=CC(OC(C)=O)OC(=O)Cc1ccncc1 -> C=C[C@@H](OC(C)=O)O[C@H]1C=C2C=CN=C[C@H]2O1 | 390 ± 5 | 206 ± 5
C=CC(F)OC(=O)CN(C)C -> CN(C)CC(=O)OC/C=C\F | 199 ± 3 | 20 ± 3
C=CC(F)OC(=O)CN(C)C -> CN(C)CC(=O)OC/C=C/F | 289 ± 4 | 20 ± 3
C=CC(F)OC(=O)CN(C)C -> CN(C)CC(=O)O[C@@H]1C[C@H]1F | 293 ± 3 | 63 ± 3
C=CC(F)OC(=O)CN(C)C -> C=CC(O)F.CN(C)C=C=O | 323 ± 3 | 168 ± 3
C=CC(F)OC(=O)CN(C)C -> CN(C)C[C@@]12C[C@@H](O1)[C@H](F)O2 | 343 ± 9 | 94 ± 3
C=CC(OC(=O)C[Si](C)(C)C)OC(F)(F)F -> C=C=O.C=CC(OC(F)(F)F)O[Si](C)(C)C | 212 ± 5 | 59 ± 5
C=CC(OC(=O)C[Si](C)(C)C)OC(F)(F)F -> C=C=COC(F)(F)F.C[Si](C)(C)CC(=O)O | 274 ± 5 | 139 ± 5
C=CC(OC(C)=O)[N+](=O)[O-] -> CC(=O)O/C=C/CON=O | 159 ± 3 | 6 ± 3
C=CC(OC(C)=O)[N+](=O)[O-] -> C=CC(ON=O)OC(C)=O | 218 ± 3 | -6 ± 3
C=CC(OC(C)=O)[N+](=O)[O-] -> C=C=O.C=CC=O.O=NO | 236 ± 3 | 184 ± 3
C=CC(OC(C)=O)[N+](=O)[O-] -> C=C=COC(C)=O.O=NO | 252 ± 3 | 134 ± 3
C=CC(OC(C)=O)[N+](=O)[O-] -> C=C/C(OC(C)=O)=[N+](/[O-])O | 271 ± 3 | 47 ± 3
C=CC(OC(C)=O)[N+](=O)[O-] -> C=C/C(OC(C)=O)=[N+](\[O-])O | 293 ± 3 | 50 ± 3
C=CC(OC(C)=O)[N+](=O)[O-] -> C=CC(OC(=C)[O-])[N+](=O)O | 295 ± 9 | 254 ± 9
C=CC(CC(=O)O)OC(C)=O -> C=C/C=C/C(=O)O.CC(=O)O | 177 ± 2 | 39 ± 2
C=CC(CC(=O)O)OC(C)=O -> CC(=O)OC/C=C/CC(=O)O | 183 ± 2 | 3 ± 2
C=CC(CC(=O)O)OC(C)=O -> CC(=O)O[C@@H]1CC(=O)O[C@@H]1C | 250 ± 2 | -45 ± 2
C=CC(CC(=O)O)OC(C)=O -> C=C(O)OC/C=C\OC(C)=O | 255 ± 2 | 146 ± 2
C=CC(CC(=O)O)OC(C)=O -> CC(=O)OC1=CCC(O)(O)C1 | 309 ± 2 | 35 ± 2
C=CC(CC(=O)O)OC(C)=O -> CC(=O)OC1CCOC(=O)C1 | 309 ± 2 | -26 ± 2
C=CC(CC(=O)O)OC(C)=O -> C=CC(C)OC(C)=O.O=C=O | 330 ± 2 | -24 ± 2
C=CC(CC(=O)O)OC(C)=O -> C=C(O)O.C=C=COC(C)=O | 371 ± 2 | 272 ± 2
C=CC(OC(=O)Cc1ccc(C#N)cc1)S(C)=O -> C=C[C-]1OC(=O)CC2(C=CC(C#N)=CC2)O[S+]1C | 400 ± 5 | 217 ± 5
C=C[C@@H](OC(=O)C[C@@H]1CO1)B(O)O -> OB(O)O[C@]1(C[C@@H]2CO2)CC=CO1 | 200 ± 4 | -106 ± 4
C=C[C@@H](OC(=O)C[C@@H]1CO1)B(O)O -> C=CC(OC(=O)/C=C/CO)B(O)O | 235 ± 4 | -60 ± 4
C=C[C@@H](OC(=O)C[C@@H]1CO1)B(O)O -> C=CC(OC(=O)CCC=O)B(O)O | 270 ± 9 | -100 ± 4
C=C[C@@H](OC(=O)C[C@@H]1CO1)B(O)O -> C=CC(OC(=O)CC(C)=O)B(O)O | 277 ± 9 | -130 ± 4
C=C[C@@H](OC(=O)C[C@@H]1CO1)B(O)O -> O=C(C[C@@H]1CO1)O[C@@H]1CCOB1O | 323 ± 4 | -25 ± 4
C=CCOC(=O)CS -> C=CCOC1(O)CS1 | 155 ± 2 | 103 ± 2
C=CCOC(=O)CS -> C=CCO.O=C1CS1 | 204 ± 2 | 157 ± 2
C=CCOC(=O)CS -> C=CCSCC(=O)O | 214 ± 2 | -35 ± 2
C=CCOC(=O)CS -> CC1CO/C(=C\S)O1 | 252 ± 2 | 40 ± 2
C=CCOC(=O)CS -> O=C1CSCCCO1 | 258 ± 2 | -58 ± 2
C=CCOC(=O)CS -> C=C=C.O=C(O)CS | 271 ± 2 | 105 ± 2
C=CCOC(=O)CS -> C=CCO/C(O)=C\S | 295 ± 2 | 113 ± 2
C=CCOC(=O)CS -> C=CCO/C(O)=C/S | 299 ± 2 | 94 ± 2
C=CCOC(=O)CS -> OC1(CS)C=CCO1 | 369 ± 2 | 15 ± 2
C=CC(OC(=O)CCCl)C(N)=O -> C=CC(OC(=O)CCCl)C(=N)O | 204 ± 4 | 52 ± 4
C=CC(OC(=O)CCCl)C(N)=O -> C=C[C@@H]1O[C@](O)(CCCl)NC1=O | 237 ± 4 | 26 ± 4
C=CC(OC(=O)CCCl)C(N)=O -> C=C[C@@H]1O[C@](O)(CCCl)OC1=N | 238 ± 4 | 84 ± 4
C=CC(OC(=O)CCCl)C(N)=O -> C/C=C/OC(=O)CCCl.N=C=O | 239 ± 4 | 58 ± 4
C=CC(OC(=O)CCCl)C(N)=O -> C=CC(O)C(=O)NC(=O)CCCl | 261 ± 4 | 40 ± 4
C=CC(OC(=O)CCCl)C(N)=O -> C=C/C(OC(=O)CCCl)=C(/N)O | 267 ± 4 | 80 ± 4
C=CC(OC(=O)CCCl)C(N)=O -> NC(=O)C1CCO/C(=C\CCl)O1 | 298 ± 4 | 55 ± 4
C=CC(OC(=O)CCCl)C(N)=O -> O=C(CCCl)OC1CCNC1=O | 357 ± 4 | -52 ± 4
C=CC(OC(=O)CCCl)C(N)=O -> N=C1OCCC1OC(=O)CCCl | 359 ± 9 | 20 ± 4
C=C[C@@H](CC(C)=O)OC(=O)C[C@@H]1CO1 -> CC(=O)C/C=C/COC(=O)CC1CO1 | 188 ± 2 | 6 ± 2
C=C[C@@H](CC(C)=O)OC(=O)C[C@@H]1CO1 -> C=CC(CC(C)=O)OC(=O)/C=C\CO | 243 ± 2 | -49 ± 2
C=C[C@@H](CC(C)=O)OC(=O)C[C@@H]1CO1 -> C=C1C[C@@H](OC(=O)C[C@@H]2CO2)CCO1 | 264 ± 2 | 0 ± 2
C=C[C@@H](CC(C)=O)OC(=O)C[C@@H]1CO1 -> C=CC(CC(C)=O)OC(=O)CC(C)=O | 264 ± 9 | -119 ± 2
C=C[C@@H](CC(C)=O)OC(=O)C[C@@H]1CO1 -> C=C[C@@H](/C=C(\C)O)OC(=O)C[C@@H]1CO1 | 274 ± 2 | 49 ± 2
C=C[C@@H](CC(C)=O)OC(=O)C[C@@H]1CO1 -> C=CC(CC(C)=O)OC(=O)CCC=O | 274 ± 9 | -101 ± 2
C=C[C@@H](CC(C)=O)OC(=O)C[C@@H]1CO1 -> C=C[C@@H](CC(=C)O)OC(=O)C[C@@H]1CO1 | 293 ± 2 | 48 ± 2
C=C[C@@H](CC(C)=O)OC(=O)C[C@@H]1CO1 -> C=C[C@@H](CC(C)=O)OC(=O)C[C@@H]1[CH-][OH+]1 | 304 ± 2 | 275 ± 2
C=C[C@@H](CC(C)=O)OC(=O)C[C@@H]1CO1 -> C=C=CCC(C)=O.O=C(O)CC1CO1 | 346 ± 2 | 113 ± 2
C=CC(CC(C)=O)OC(=O)CC#N -> CC(=O)C/C=C/COC(=O)CC#N | 179 ± 4 | 8 ± 4
C=CC(CC(C)=O)OC(=O)CC#N -> C=C1C[C@@H](OC(=O)CC#N)[C@H](C)O1 | 235 ± 4 | -3 ± 4
C=CC(CC(C)=O)OC(=O)CC#N -> CC(=O)C[C@@H]1O/C(=C/C#N)O[C@@H]1C | 243 ± 4 | 11 ± 4
C=CC(CC(C)=O)OC(=O)CC#N -> CC(=O)C[C@@H]1OC(=O)C=C=N[C@@H]1C | 259 ± 4 | 110 ± 4
C=CC(CC(C)=O)OC(=O)CC#N -> C=CC(O)CC(C)=O.N#CC=C=O | 308 ± 4 | 152 ± 4